Calculated reaction energies (electronic energies, gas phase; products apart, ions in contact; from a machine-learned potential, ±0.6 kcal/mol)

reaction, reaction energy (kcal/mol)
C#CCC(=N)O -> C#CCC(N)=O | -11.7
C#CCC(=N)O -> C=C=C.N=C=O | 4.8
C#CCC(=N)O -> C=C=C.N#CO | 29.4
C#CCC(=N)O -> C#CCC#N.O | 13.3
C#CCC(=N)O -> C=C1CC(O)=N1 | -2.0
C1CC(C2CN=NN2)C1 -> CC(=N)C1CCC1.N#N | -49.6
C1CC(C2CN=NN2)C1 -> C=CC1CCC1.[N-]=[N+]=N | 25.9
C1CC(C2CN=NN2)C1 -> [N-]=[N+]=CC(N)C1CCC1 | 7.7
C1CC(C2CN=NN2)C1 -> C1CC(C2CN=[NH+][N-]2)C1 | 15.8
CC1N/C1=C(\F)N(C)CS -> C/N=C(/F)[C@H]1N[C@H]1C.C=S | 4.4
CC1N/C1=C(\F)N(C)CS -> C=C/C(N)=C(/F)N(C)CS | -26.4
CC#CC1(F)ONCS1 -> C=NOC(=S)C#CC.F | 13.1
CC#CC1(F)ONCS1 -> CC=C=C(F)ONC=S | 14.5
C/C(NCC=O)=C(/N)C(C)O -> C[C@H](O)C(=N)[C@]1(C)NCCO1 | -8.9
C/C(NCC=O)=C(/N)C(C)O -> C/C(=C/N)NCC=O.CC=O | 15.2
C/C(NCC=O)=C(/N)C(C)O -> C.C/C(NCC=O)=C(/N)C=O | 3.4
COC(=O)C/C(C)=[O+]/C(F)(F)F -> COC(=O)C[C+](C)F.O=C(F)F | 8.0
C=C(C)N(C=S)CO -> C=C(C)/N=C/S.C=O | 29.5
C=C(C)N(C=S)CO -> CC1=[N+](CO)C([S-])C1 | 28.6
C=C(C)N(C=S)CO -> C=O.CC(C)=NC=S | 23.4
C=C(C)N(C=S)CO -> C=C(C)N1COC1S | 26.2
C=C(C)N(C=S)CO -> C=C(C)NC=S.C=O | 18.4
C=C(C)N(C=S)CO -> CC1(C)OCN1C=S | 8.4
C=C(C)N(C=S)CO -> C=C=C.OC/N=C/S | 48.4
C=C(C)N(C=S)CO -> C=C=C.OC/N=C\S | 49.3
CS(=O)(=O)N1CCN=N1 -> C/C=N\S(C)(=O)=O.N#N | -49.1
CS(=O)(=O)N1CCN=N1 -> C/C=N/S(C)(=O)=O.N#N | -50.4
CS(=O)(=O)N1CCN=N1 -> C=S(=O)(O)N1CCN=N1 | 46.3